Loss of hydrogen chloride, calculated barrier and reaction energy (gas phase, electronic energies; products apart; closed-shell steps only; ±0.6 kcal/mol)

(barrier, reaction energy; kcal/mol)
CNCC(O)(Cl)Cl>>CN/C=C(/O)Cl.Cl  49.0  18.8
C=C(Cl)C(C)(F)CCO>>C#CC(C)(F)CCO.Cl  75.3  34.1
ClC1C=CCC=C1>>Cl.c1ccccc1  31.0  -16.6
NC1(Cl)C/C1=C\O>>Cl.N=C1C/C1=C\O  31.2  22.9
CS[C@@H]1C=C[C@@H](Cl)C=C1>>CSc1ccccc1.Cl  33.9  -15.9
CC1=CC[C@H](O)[C@@]1(C)Cl>>CC1=C(C)C(O)C=C1.Cl  41.4  20.3
C[C@H]1S[C@@H]1[C@@]1(Cl)CC[C@@H]1C>>C[C@H]1CC=C1[C@H]1S[C@@H]1C.Cl  50.4  23.5
CC(=O)O[C@](C)(N)[C@@H](C)Cl>>C=CC(C)(N)OC(C)=O.Cl  56.9  21.9
O[C@]1(Cl)CC[C@@H]1Cl>>Cl.OC1=C(Cl)CC1  47.2  22.0
CCNC(C)(C)C(C)(S)Cl>>CCNC(C)(C)C(C)=S.Cl  39.4  11.3